Addition, calculated barrier (electronic energies, gas phase; relative to separate molecules; closed-shell steps only; from a machine-learned potential)

barrier in kcal/mol
CNC.O=C(Cl)CC1CCC1 → CN(C)C(O)(Cl)CC1CCC1: 30.4 ± 0.8
N.Nc1ccc(CC(=O)Cl)cc1 → NC1(N)C=CC(CC(=O)Cl)=CC1: 70.9 ± 0.8
COc1ccc(CC(=O)Cl)cc1.[SiH4] → CO[C@@H]1C=C[C@]([SiH3])(CC(=O)Cl)C=C1: 53.0 ± 0.9
CO.O=C(Cl)CC(F)(F)F → COC(O)(Cl)CC(F)(F)F: 36.0 ± 0.7
CO.O=C(Cl)Cc1ccncc1 → CO[C@H]1C=NC=C[C@@H]1CC(=O)Cl: 74.8 ± 0.8
Br.O=C(Cl)COc1ccccc1 → O=C(Cl)CO[C@H]1C=CC=C[C@@H]1Br: 51.5 ± 0.9
O.O=C(Cl)CBr → OC(O)(Cl)CBr: 39.0 ± 0.4
F.O=C(Cl)Cc1ccc(C(F)(F)F)cc1 → O=C(Cl)CC1=CC=C(C(F)(F)F)CC1F: 64.4 ± 1.1
C=C(C)CC(=O)Cl.C=CC(=C)C → C=CC(C)(C)C/C(C)=C/C(=O)Cl: 33.1 ± 0.8
NC(=O)CC(=O)Cl.Oc1ccccc1 → O=C(Cl)CC(=O)NC1C=C(O)C=CC1: 68.2 ± 1.0